Isomers, calculated energies in kcal/mol (gas phase, electronic energies; best shapes found)

C1=CSCC(Oc2ccccc2)C1 < C=CCC(C=S)Oc1ccccc1 < C=CCS/C=C/Oc1ccccc1
0.0, 23.4 ± 0.9, 24.6 ± 0.9

---

CC1(O)CC=C1/C=C\O < C[C@@]1(O)C[C@@H]2OCC=C21 < C/C(O)=C\C=C=CCO < CC1(O)C=C/C1=C\CO < C[C@@]1(O)CC=C1[C@@H]1CO1 < C[C@@]12O[C@@H]1C=C2CCO
0.0, 12.2 ± 0.4, 13.1 ± 0.4, 13.4 ± 0.4, 23.4 ± 0.4, 37.6 ± 0.4

---

CS(=O)/C=C/CC(C=S)C1CCC1 < C=CC(S/C=C/C1CCC1)S(C)=O < C=C[C-]1SCC(C2CCC2)O[S+]1C
0.0, 2.1 ± 0.9, 13.1 ± 0.9

---

C[C@@H]1COC[C@H]1Br < C=C(CO)C(C)Br < CC(Br)C1COC1 < BrCCC1COC1
0.0, 7.7 ± 0.5, 17.8 ± 0.5, 20.6 ± 0.5